Calculated reactions and barriers (electronic energies, gas phase; reactants and products apart; closed-shell steps only; from a machine-learned potential)

C[CH:3](C=[O:4])N=O.NC1CN1[CH:2]=[CH2:1] → C/[C:3](=C\[O:4][C@@H:2](N1C[C@H]1N)[CH3:1])N=O (addition): broken C3-H5; formed C1-H5, C2-O4; activation energy 118 ± 4 kJ/mol   ΔE -95 ± 4 kJ/mol

C[CH:3](C=O)N=[O:4].NC1CN1[CH:2]=[CH2:1] → C/[C:3](C=O)=N\[O:4][CH2:1][CH2:2]N1CC1N (addition): broken C3-H5; formed C1-O4, C2-H5; activation energy 140 ± 4 kJ/mol   ΔE -153 ± 4 kJ/mol

O=[C:2]([N:1]1CC1)[OH:3] → C1C[NH:1]1.O=[C:2]=[O:3] (loss of carbon dioxide): broken N1-C2, O3-H4; formed N1-H4; activation energy 144 ± 2 kJ/mol   ΔE -9 ± 2 kJ/mol

OC([N:2]1C[CH2:1]1)=[O:3] → OC1=[N:2]C[CH2:1][O:3]1 ([1,3] shift of a group): broken C1-N2; formed C1-O3; activation energy 208 ± 2 kJ/mol   ΔE -34 ± 2 kJ/mol

O=[C:3]([N:2]1C[CH2:1]1)[OH:4] → O=[C:3]=[N:2]C[CH2:1][OH:4] (rearrangement): broken C1-N2, C3-O4; formed C1-O4; activation energy 263 ± 2 kJ/mol   ΔE -37 ± 2 kJ/mol

CC[C@@H]1C[C@H:1]2[NH:2]C[C@@H](O1)[O:3]2 → CC[C@@H]1C[CH:1]=[N:2]C[C@H]([OH:3])O1 (rearrangement): broken C1-O3, N2-H4; formed O3-H4; activation energy 239 ± 3 kJ/mol   ΔE 40 ± 3 kJ/mol

CC[C@@H:1]1[CH2:2][C@H:3]2NC[C@@H:4]([O:5]1)[O:6]2 → C(N[CH:3]=[CH2:2])[CH:4]=[O:6].CC[CH:1]=[O:5] (fragmentation): broken C1-C2, C3-O6, C4-O5; activation energy 257 ± 3 kJ/mol   ΔE 128 ± 3 kJ/mol

C[CH2:1][C@@H:2]1C[C@H]2NC[C@H](O2)[O:3]1 → C/[CH:1]=[CH:2]/C[C@H]1NC[C@@H]([OH:3])O1 (rearrangement): broken C1-H4, C2-O3; formed O3-H4; activation energy 291 ± 3 kJ/mol   ΔE 31 ± 3 kJ/mol

CC[C@@H]1C[C@H]2N[CH2:1][C@H:2](O2)[O:3]1 → CC[C@H](C[C@H]1N[CH:1]=[CH:2]O1)[OH:3] (rearrangement): broken C1-H4, C2-O3; formed O3-H4; activation energy 318 ± 3 kJ/mol   ΔE 66 ± 3 kJ/mol

CC[C@@H]1C[C@H]2N[CH2:1][C@@H:2](O1)[O:3]2 → CC[C@@H]1C[C@H]([OH:3])N[CH:1]=[CH:2]O1 (rearrangement): broken C1-H4, C2-O3; formed O3-H4; activation energy 345 ± 3 kJ/mol   ΔE 50 ± 3 kJ/mol

CC[C@@H:1]1[CH2:2][C@H]2NC[C@H](O2)[O:3]1 → CC/[CH:1]=[CH:2]/[C@H]1NC[C@@H]([OH:3])O1 (rearrangement): broken C1-O3, C2-H4; formed O3-H4; activation energy 359 ± 3 kJ/mol   ΔE 41 ± 3 kJ/mol

C/C(P)=C(\C)[C:1](C=O)([NH2:2])[Br:3] → C/C(P)=C(\C)[C:1](C=O)=[NH:2].[BrH:3] (loss of hydrogen bromide): broken C1-Br3, N2-H4; formed Br3-H4; activation energy 73 ± 3 kJ/mol   ΔE 64 ± 3 kJ/mol

C/C(=C(\C)[PH2:1])C(N)(Br)[CH:2]=[O:3] → CC1=C(C)[PH:1][O:3][CH2:2]C1(N)Br (rearrangement): broken P1-H4; formed P1-O3, C2-H4; activation energy 242 ± 3 kJ/mol   ΔE -105 ± 3 kJ/mol